Computed reactions, easiest found (gas phase, electronic energies; reactants and products apart; closed-shell steps only)

O=CCl.OC(Cl)CBr
1. Cl.OC(Cl)CBr.[C-]#[O+]; ΔE = -6 ± 2 kJ/mol, activation energy 91 ± 2 kJ/mol  (loss of hydrogen chloride)
2. Cl.O=COC(Cl)CBr; ΔE = -37 ± 2 kJ/mol, activation energy 116 ± 2 kJ/mol

C=NC1(C)CS1.COC(S)C#N
1. COC(S)C1=NSCC(C)=NC1; ΔE = -81 ± 4 kJ/mol, activation energy 211 ± 4 kJ/mol

C1=C2CC=C(CC2)O1
1. C#CCCC(=C)C=O; ΔE = -350 ± 1 kJ/mol, activation energy 25 ± 2 kJ/mol
2. C#CCCC(=O)C=C; ΔE = -356 ± 1 kJ/mol, activation energy 75 ± 2 kJ/mol

C/C=C/SC1CCC=NN1
1. C/C=C/S.C1=NN=CCC1; ΔE = 104 ± 3 kJ/mol, activation energy 200 ± 3 kJ/mol
2. CC/C=[S+]\C1CCC=N[N-]1; ΔE = 240 ± 9 kJ/mol, activation energy 259 ± 9 kJ/mol  ([1,5] hydrogen shift)
3. C/C=C/SC1[CH-]CC=N[NH2+]1; ΔE = 300 ± 3 kJ/mol, activation energy 322 ± 3 kJ/mol  (hydrogen shift)